Lowest calculated barriers found (gas phase, electronic energies)

product, barrier, reaction energy (kcal/mol)

Start: C=CCC=C=CC(C)C
CC(C)/C=C1/C[C@@H]2C[C@H]12	39.1 ± 0.4	-0.2 ± 0.4
CC(C)C1=C=CCC1C	80.1 ± 0.6	28.8 ± 2.0